Computed reactions, easiest found (electronic energies, gas phase; relative to the pair in contact; products in contact; from a machine-learned potential, ±0.5 kcal/mol)

{"reactant": "N#C/C=C/CCl.[BH4-]", "reactions_kcal_mol": [{"product": "B.C/C=C/C#N.[Cl-]", "barrier": 17, "reaction_energy": -11, "type": "loss of chloride"}, {"product": "C=CCC#N.[BH3-]Cl", "barrier": 25, "reaction_energy": -39}]}


{"reactant": "ClC/C=C/c1ccccc1.[BH4-]", "reactions_kcal_mol": [{"product": "B.C/C=C/c1ccccc1.[Cl-]", "barrier": 18, "reaction_energy": -13, "type": "loss of chloride"}]}


{"reactant": "CC(=O)C/C=C/CCl.[BH4-]", "reactions_kcal_mol": [{"product": "B.C=CCCC(C)=O.[Cl-]", "barrier": 22, "reaction_energy": -10, "type": "loss of chloride"}, {"product": "CC(=O)C[C@@H]1[BH2-][C@H]1CCl.[H][H]", "barrier": 67, "reaction_energy": -3}]}


{"reactant": "ClC/C=C/Br.[BH4-]", "reactions_kcal_mol": [{"product": "B.C/C=C/Br.[Cl-]", "barrier": 18, "reaction_energy": -9, "type": "loss of chloride"}, {"product": "C=CCBr.[BH3-]Cl", "barrier": 24, "reaction_energy": -42}]}


{"reactant": "COC/C=C/CCl.[BH4-]", "reactions_kcal_mol": [{"product": "B.C/C=C/COC.[Cl-]", "barrier": 16, "reaction_energy": -14, "type": "loss of chloride"}, {"product": "B.C=CCCOC.[Cl-]", "barrier": 20, "reaction_energy": -10, "type": "loss of chloride"}, {"product": "B.C/C=C/CCl.C[O-]", "barrier": 43, "reaction_energy": 29, "type": "loss of methoxide"}]}


{"reactant": "F/C=C\\CCl.[BH4-]", "reactions_kcal_mol": [{"product": "B.C/C=C\\F.[Cl-]", "barrier": 17, "reaction_energy": -13, "type": "loss of chloride"}]}


{"reactant": "OC/C=C\\CCl.[BH4-]", "reactions_kcal_mol": [{"product": "B.C/C=C\\CO.[Cl-]", "barrier": 18, "reaction_energy": -5, "type": "loss of chloride"}, {"product": "B.C=CCCO.[Cl-]", "barrier": 22, "reaction_energy": -1, "type": "loss of chloride"}]}


{"reactant": "C=CCCl.[Br-]", "reactions_kcal_mol": [{"product": "C=CCBr.[Cl-]", "barrier": 17, "reaction_energy": 6, "type": "substitution at carbon"}, {"product": "Br.C=C=C.[Cl-]", "barrier": 44, "reaction_energy": 38, "type": "loss of chloride"}]}